Calculated reactions, lowest barriers found (electronic energies, gas phase; products apart; machine-learned potential)

product, barrier, reaction energy (kJ/mol)

Start: C=C(C)C(C)C(C)=N
CC#N.CC=C(C)C	181 ± 2	19 ± 2
C=C(C)C(C)C(=C)N	287 ± 2	13 ± 2  ([1,3] hydrogen shift)
C#CC.C/C=C(/C)N	307 ± 2	164 ± 2
C=C1CN[C@H](C)[C@@H]1C	315 ± 9	-1 ± 2
CC1=NC(C)(C)C1C	353 ± 2	13 ± 2
CC1=NC[C@H](C)[C@@H]1C	377 ± 2	-58 ± 2
C.C=C(C)C(C)C#N	413 ± 3	18 ± 2  (loss of methane)